Calculated relative energies of isomers, kcal/mol (gas phase, electronic energies; best shapes found)

NC(N)Cc1ccc(F)cc1  0.0
N[C@H]1CC2=CC=C(F)C[C@@H]2N1  23.4 ± 0.8
N[C@H]1C[C@H]2C=CC(F)=C[C@@H]2N1  29.0 ± 0.8

CC(F)(CN)C(N)=S  0.0
CC(F)(CN)C(=N)S  13.4 ± 0.6
C[C@]1(F)CN[C@@]1(N)S  24.2 ± 0.6
C[C@]1(F)CN[C@@]1([NH3+])[S-]  44.5 ± 0.6

CC(=O)/C=C/CCCl  0.0
CC(=O)/C=C\CCCl  1.2 ± 0.6
CC(=O)CC/C=C/Cl  2.5 ± 0.6
CC(=O)C[C@H]1C[C@@H]1Cl  10.4 ± 0.6
C/C(O)=C/[C@H]1C[C@@H]1Cl  17.9 ± 0.6
C=C(O)C[C@H]1C[C@@H]1Cl  21.2 ± 0.6

C=C1CC/C(=C\O)C1=C  0.0
C=CC(=C)C(=C)/C=C/O  17.8 ± 0.4
C=C[C@]1(C)C(=C)[C@H]1C=O  28.0 ± 0.4